Lowest calculated barriers found (electronic energies, gas phase; reactants and products apart; machine-learned potential, ±0.7 kcal/mol)

**C=CCP(C)O.CC(C)C1=CO1**

| product | barrier (kcal/mol) | reaction energy (kcal/mol) | kind |
|---|---|---|---|
| CC(C)[C@@H]1O[C@H]1C/C=C\P(C)O | 17 | -72 | addition |

* * *

**C[C@@]1(ON=S)N[C@@H]1F**

| product | barrier (kcal/mol) | reaction energy (kcal/mol) | kind |
|---|---|---|---|
| CC1=NC1F.O=NS | 37 | 13 |  |